[R]CC(C)(O)O (loss of acetic acid): computed barriers against R (gas phase, electronic energies; products apart; closed-shell steps only; lowest routes found; machine-learned potential)

R = trimethylsilyl: CC(O)(O)C[Si](C)(C)C → CC(=O)O.C[Si](C)(C)C

| R | barrier (kcal/mol) | reaction energy (kcal/mol) |
|---|---|---|
| fluoromethyl | 81.8 ± 0.5 | -0.6 ± 0.5 |
| phenoxy | 83.2 ± 0.5 | 0.5 ± 0.5 |
| chloromethyl | 81.1 ± 0.5 | -1.1 ± 0.5 |
| trimethylsilyl | 75.6 ± 0.7 | -3.0 ± 0.6 |
| H | 80.4 ± 0.3 | -3.3 ± 0.2 |